Calculated barriers (electronic energies, gas phase; relative to separate molecules; closed-shell steps only; from a machine-learned potential)

reactant: Nc1ccc(/C=[CH:1]/O)[cH:2]c1.[ClH:3]
product: NC1=C[CH:2]([Cl:3])/C(=C\[CH2:1]O)C=C1
bonds: broken Cl3–H4; formed C1–H4, C2–Cl3
barrier: 114 ± 3 kJ/mol

reactant: Nc1ccc(/[CH:1]=[CH:2]/O)cc1.[ClH:3]
product: Nc1ccc([CH:1]([CH2:2]O)[Cl:3])cc1
bonds: broken Cl3–H4; formed C1–Cl3, C2–H4
barrier: 126 ± 4 kJ/mol

reactant: Nc1ccc(/C=[CH:1]/O)[cH:2]c1.[ClH:3]
product: NC1=C[CH2:2]/C(=C\[CH:1](O)[Cl:3])C=C1
bonds: broken Cl3–H4; formed C1–Cl3, C2–H4
barrier: 128 ± 3 kJ/mol

reactant: Nc1cc[c:1](/C=C/O)[cH:2]c1.[ClH:3]
product: NC1=C[C@@H:2]([Cl:3])[C@H:1](/C=C/O)C=C1
bonds: broken Cl3–H4; formed C1–H4, C2–Cl3
barrier: 154 ± 4 kJ/mol

---

reactant: CC[C:1]1(Cl)[NH:2][O:3]1.NO[C@@:4]12C[C@@H:5]1[CH2:6]2
product: CC[C:1](Cl)=[O:3].NO[C:4](C[CH:5]=[NH:2])=[CH2:6]
bonds: broken C1–N2, N2–O3, C4–C5, C5–C6; formed N2–C5
barrier: 147 ± 10 kJ/mol

---

reactant: O/C=C\[C:1]#[CH:2].[N+](#[CH:3])[O-:4]
product: O/C=C\[c:1]1[cH:2][cH:3]n[o:4]1
bonds: formed C1–O4, C2–C3
barrier: 58 ± 3 kJ/mol

reactant: C#C/C=C\[OH:1].[N+](#[CH:2])[O-:3]
product: C#C/C=C\[O:1]/[CH:2]=N\[OH:3]
bonds: broken O1–H4; formed O1–C2, H4–O3
barrier: 131 ± 2 kJ/mol

---

reactant: CCB(C)O[C@H:1](CC)[C@H:2](C)[Br:3]
product: CCB(C)O/[C:1](CC)=[CH:2]\C.[BrH:3]
bonds: broken C1–H4, C2–Br3; formed Br3–H4
barrier: 230 ± 3 kJ/mol

reactant: CCB(C)O[C@H](CC)[C@H:1]([CH3:2])[Br:3]
product: CCB(C)OC(CC)[CH:1]=[CH2:2].[BrH:3]
bonds: broken C1–Br3, C2–H4; formed Br3–H4
barrier: 243 ± 3 kJ/mol

reactant: CCB(C)[O:1][C@@H:2]([C@H](C)Br)[CH2:3]C
product: CC(Br)/[CH:2]=[CH:3]/C.CCB(C)[OH:1]
bonds: broken O1–C2, C3–H4; formed O1–H4
barrier: 285 ± 3 kJ/mol

reactant: CCB(C)O[C@H:1]([CH2:2]C)[C@H:3](C)Br
product: CCB(C)O/[CH:1]=[CH:2]\C.C[CH2:3]Br
bonds: broken C1–C3, C2–H4; formed C3–H4
barrier: 479 ± 3 kJ/mol

reactant: CCB(C)O[C@H:1]([CH2:2]C)[C@H:3](C)Br
product: CCB(C)O/[CH:1]=[CH:2]/C.C[CH2:3]Br
bonds: broken C1–C3, C2–H4; formed C3–H4
barrier: 481 ± 3 kJ/mol

---

reactant: N[N:1]([C@@H]1N[C@@H]1O)[CH2:2][OH:3]
product: N[NH:1][C@@H]1N[C@@H]1O.[CH2:2]=[O:3]
bonds: broken N1–C2, O3–H4; formed N1–H4
barrier: 180 ± 2 kJ/mol

reactant: NN(CO)[C@H]1[NH:1][C@H:2]1[OH:3]
product: NN(CO)C([NH2:1])[CH:2]=[O:3]
bonds: broken N1–C2, O3–H4; formed N1–H4
barrier: 193 ± 2 kJ/mol

reactant: NN(CO)[C@@H]1[NH:1][C@@H:2]1[OH:3]
product: NN(CO)C1[N:1]=[CH:2]1.[OH2:3]
bonds: broken N1–H4, C2–O3; formed O3–H4
barrier: 285 ± 2 kJ/mol

reactant: NN(CO)[C@H:1]1[NH:2][C@H:3]1O
product: NN(CO)[CH2:1]/[N:2]=[CH:3]/O
bonds: broken C1–C3, N2–H4; formed C1–H4
barrier: 296 ± 2 kJ/mol

---

reactant: C=CC/[CH:1]=[CH:2]/O.CC[OH:3]
product: C=CC[CH2:1][CH:2](O)[O:3]CC
bonds: broken O3–H4; formed C1–H4, C2–O3
barrier: 209 ± 2 kJ/mol

reactant: CC[OH:3].O/C=C/C[CH:1]=[CH2:2]
product: CC[O:3][CH2:2][CH2:1]C/C=C/O
bonds: broken O3–H4; formed C1–H4, C2–O3
barrier: 240 ± 2 kJ/mol

reactant: C=CC/[CH:1]=[CH:2]/O.CC[OH:3]
product: C=CC[CH:1]([CH2:2]O)[O:3]CC
bonds: broken O3–H4; formed C1–O3, C2–H4
barrier: 252 ± 2 kJ/mol

reactant: C=CC/[CH:1]=[CH:2]/O.C[CH2:3]O
product: C=CC[CH2:1][C@@H:2](O)[C@@H:3](C)O
bonds: broken C3–H4; formed C1–H4, C2–C3
barrier: 367 ± 2 kJ/mol